Calculated reactions, lowest barriers found (electronic energies, gas phase; reactants and products apart; closed-shell steps only; from a machine-learned potential)

{"reactant": "CC(C)(C)C1C=C[NH+]=C1Cl", "reactions_kj_mol": [{"product": "CC(C)(C)C1(Cl)C=CC=[NH+]1", "reaction_energy": -8, "barrier": 97, "error": 3, "type": "[1,5] shift of a group"}]}
{"reactant": "C/N=C(/C)C=C(O)O", "reactions_kj_mol": [{"product": "CN/C(C)=C\\C(=O)O", "reaction_energy": -128, "barrier": 75, "error": 2, "type": "[1,5] hydrogen shift"}, {"product": "C=N/C(C)=C\\C(O)O", "reaction_energy": 24, "barrier": 168, "error": 2, "type": "[1,5] hydrogen shift"}, {"product": "C/N=C(/C)C=C=O.O", "reaction_energy": 40, "barrier": 206, "error": 2, "type": "loss of water"}]}
{"reactant": "C=C=CN=C=C=C(F)C(C)O", "reactions_kj_mol": [{"product": "C=C=C=N[C]/C=C(/F)C(C)O", "reaction_energy": 50, "barrier": 232, "error": 4, "type": "[1,4] hydrogen shift"}, {"product": "C=C=C/N=C/C#CF.CC=O", "reaction_energy": 117, "barrier": 235, "error": 3, "type": "loss of acetaldehyde"}, {"product": "C=C=C=N[C]/C=C(\\F)C(C)O", "reaction_energy": 61, "barrier": 240, "error": 4, "type": "[1,4] hydrogen shift"}, {"product": "C=C=CN=C=C=C(F)C=C.O", "reaction_energy": 45, "barrier": 298, "error": 3, "type": "loss of water"}]}
{"reactant": "C=C1C2=CC12.CSC(=O)CS", "reactions_kj_mol": [{"product": "CS[C@@]1(CS)CC2=C3[C@H]2[C@@H]3O1", "reaction_energy": 63, "barrier": 111, "error": 3, "type": "[4+2] cycloaddition"}, {"product": "CS[C@@]1(CS)CC2=C3[C@@H]2[C@H]3O1", "reaction_energy": 66, "barrier": 117, "error": 3, "type": "[4+2] cycloaddition"}, {"product": "CS[C@@]1(CS)OCC2=C3[C@@H]2[C@H]31", "reaction_energy": 56, "barrier": 139, "error": 3, "type": "[4+2] cycloaddition"}, {"product": "CSC(=O)CS[C@@]1(C)C2=C[C@@H]21", "reaction_energy": -121, "barrier": 157, "error": 9, "type": "addition"}, {"product": "CC1=C2[C@@H]1[C@H]2CSC(=O)CS", "reaction_energy": -135, "barrier": 239, "error": 3, "type": "addition"}]}